Substituent effects on [R]C=CC=O with methyl vinyl ether (addition), calculated (electronic energies, gas phase; relative to separate molecules; lowest routes found; machine-learned potential, ±0.03 eV)

R = difluoromethyl: C=COC.O=C/C=C/C(F)F → CO[C@H](C)[C@@H](C=C=O)C(F)F

barrier, eV
C=COC.CP(C)/C=C/C=O → CO[C@H](C)[C@@H](C=C=O)P(C)C: 2.20
C=COC.O=C/C=C/C(F)F → CO[C@H](C)[C@@H](C=C=O)C(F)F: 2.02
C=COC.O=C/C=C/[SiH3] → CO[C@H](C)[C@H]([SiH3])C=C=O: 2.05
C=COC.CC(C)(C)/C=C/C=O → CO[C@H](C)[C@@H](C=C=O)C(C)(C)C: 2.37
C=COC.O=C/C=C/C1CO1 → CO[C@H](C)[C@@H](C=C=O)[C@H]1CO1: 2.10